Calculated reaction energies (electronic energies, gas phase; products apart; closed-shell steps only; machine-learned potential)

**OC1CCCCC1**
→ C1=CCCCC1.O: energy change 57 ± 1 kJ/mol
→ CCCCCC=O: energy change 47 ± 1 kJ/mol
→ O=C1CCCCC1.[H][H]: energy change 90 ± 1 kJ/mol
→ C1C[C@@H]2C[C@@H]2C1.O: energy change 98 ± 1 kJ/mol
→ C=C.CCCC=O: energy change 154 ± 1 kJ/mol
→ OCC1CCCC1: energy change 35 ± 1 kJ/mol
→ C=CCCCCO: energy change 105 ± 1 kJ/mol


**CC(=O)[C@H]1CC[C@H](C#N)CC1**
→ C=C(O)[C@H]1CC[C@H](C#N)CC1: energy change 45 ± 3 kJ/mol
→ CC(O)=C1CCC(C#N)CC1: energy change 45 ± 3 kJ/mol
→ C=CC(CCC=C=N)C(C)=O: energy change 204 ± 3 kJ/mol


**COC(=O)[C@H]1CC[C@H](C#N)CC1**
→ COC(O)=C1CCC(C#N)CC1: energy change 119 ± 4 kJ/mol
→ C=O.N#C[C@H]1CC[C@H]([C]O)CC1: energy change 379 ± 4 kJ/mol